Ring opening: 6 computed examples (electronic energies, gas phase)

reaction energy in kcal/mol
CC1(S)C(=S)N1N | C/C(S)=C(/[S-])N=[NH2+] | -19.8 ± 0.5
CC1(S)C(=S)N1N | C/C(S)=C(\[S-])N=[NH2+] | -14.4 ± 2.1
C=C1CC=N/C1=[S+]/[C-]=C1\ON=C1C=O | C=C1CC=N/C1=[S+]/C#C/C(=C/[O-])N=O | -1.6 ± 2.2
CCCC1(C)SC2=C1SC2=O | CCC/C(C)=C1/SC(=O)C1=S | -32.0 ± 0.8
N=C1CC1(C=O)N=C=C=S | C=C([NH-])C(C=O)=[N+]=C=C=S | -1.1 ± 2.1
NNC(=S)C1=CCC1 | C=CC(=C)C(=S)NN | -5.9 ± 0.6